Computed reactions, easiest found (gas phase, electronic energies; reactants and products apart; closed-shell steps only)

Reactions of NC(CO)C(P)=C=O
1. NC1COC(O)=C1P; barrier 45 ± 1 kcal/mol; ΔE = -9 ± 1 kcal/mol
2. N[C@H]1COC(=O)[C@H]1P; barrier 50 ± 1 kcal/mol; ΔE = -26 ± 1 kcal/mol
3. N=CCO.OC#CP; barrier 50 ± 1 kcal/mol; ΔE = +49 ± 1 kcal/mol
4. N[C@H]1COC(=O)[C@@H]1P; barrier 51 ± 1 kcal/mol; ΔE = -26 ± 1 kcal/mol
5. N[C@H](CO)[C@H]1PC1=O; barrier 54 ± 1 kcal/mol; ΔE = +11 ± 1 kcal/mol
6. C=O.N/C=C(\P)C=O; barrier 61 ± 1 kcal/mol; ΔE = +11 ± 1 kcal/mol  (loss of formaldehyde)
7. C=O.NCC(P)=C=O; barrier 98 ± 1 kcal/mol; ΔE = +23 ± 1 kcal/mol  (loss of formaldehyde)

---

Reactions of C=CCC(=O)OC/[NH+]=C(/C)O
1. C=CCC(=O)[OH+]C/N=C(/C)O; barrier 59 ± 1 kcal/mol; ΔE = +46 ± 1 kcal/mol  ([1,3] hydrogen shift)

---

Reactions of C=C=CC(C)O/N=C/S
1. C=C=CC(C)ONC=S; barrier 33 ± 1 kcal/mol; ΔE = -2 ± 1 kcal/mol  ([1,3] hydrogen shift)
2. C=C(/C=C/C)C(S)N=O; barrier 36 ± 1 kcal/mol; ΔE = -6 ± 1 kcal/mol  ([3,3] sigmatropic shift)
3. C=C=CC=C.O=NCS; barrier 61 ± 1 kcal/mol; ΔE = +32 ± 1 kcal/mol

---

Reactions of C=NSCOC.N#CC1CP1
1. COCSNCP1CC1C#N; barrier 39 ± 1 kcal/mol; ΔE = -21 ± 1 kcal/mol  (addition)
2. COCSN1CN=C=CCP1; barrier 41 ± 1 kcal/mol; ΔE = +2 ± 1 kcal/mol
3. COCSNCN=C=C1CP1; barrier 45 ± 1 kcal/mol; ΔE = +17 ± 1 kcal/mol  (addition)

---

Reactions of C=CC(O)(S)C(=C)O
1. C=CC(=O)C(=C)O.S; barrier 38 ± 1 kcal/mol; ΔE = +1 ± 1 kcal/mol  (loss of hydrogen sulfide)
2. C=CC(=S)C(=C)O.O; barrier 38 ± 1 kcal/mol; ΔE = +2 ± 1 kcal/mol  (loss of water)
3. C/C=C(\O)S.C=C=O; barrier 50 ± 1 kcal/mol; ΔE = +12 ± 1 kcal/mol  (loss of ketene)
4. O[C@]1(S)[C@@H]2CC[C@@]21O; barrier 54 ± 1 kcal/mol; ΔE = +14 ± 1 kcal/mol
5. O=C1CCCC1(O)S; barrier 65 ± 2 kcal/mol; ΔE = -32 ± 1 kcal/mol
6. C=C1O[C@H](C)[C@@]1(O)S; barrier 68 ± 1 kcal/mol; ΔE = +5 ± 1 kcal/mol

---

Reactions of B1=C[C]OC1.C=C=C=NSC
1. C=C([C]/N=[S+]/C)[B-]1=C[C]OC1; barrier -3 ± 1 kcal/mol; ΔE = -58 ± 2 kcal/mol  (addition)